Loss of isocyanic acid: 4 computed examples (gas phase, no zero-point energy; relative to the pair in contact; products in contact; closed-shell steps only; from a machine-learned potential)

barrier, reaction energy in kJ/mol
C#CCCN=C=O.[Cl-]>>C#CC=C.N=C=O.[Cl-]  191 ± 2  +5 ± 2
C#CCCN=C=O.[Br-]>>C#CC=C.N=C=O.[Br-]  231 ± 2  +21 ± 2
O=C=NCCO.[Cl-]>>C=CO.N=C=O.[Cl-]  262 ± 2  -6 ± 2
O=C=NCC=O.[Br-]>>C=C=O.N=C=O.[Br-]  343 ± 9  +24 ± 2